Easiest calculated reactions found for FC(F)(F)OC1=CCC1, by partner (gas phase, no zero-point energy; relative to the pair in contact; products in contact; ±0.8 kcal/mol)

cyanomethanide: N#CCC1=CCC1.[O-]C(F)(F)F, barrier 11.7 kcal/mol, ΔE -59.8 kcal/mol
fluoride: FC1=CCC1.[O-]C(F)(F)F, barrier 11.7 kcal/mol, ΔE -29.7 kcal/mol
chloride: ClC1=CCC1.[O-]C(F)(F)F, barrier 37.1 kcal/mol, ΔE -2.6 kcal/mol
tert-butyl cation: CC(C)(C)[C@]12C[C@H]1/C2=[O+]/C(F)(F)F.[H][H], barrier 39.4 kcal/mol, ΔE +17.7 kcal/mol
bromide: BrC1=CCC1.[O-]C(F)(F)F, barrier 40.1 kcal/mol, ΔE +5.5 kcal/mol